[1,2] hydrogen shift, calculated (gas phase, no zero-point energy; closed-shell steps only)

barrier, reaction energy in kcal/mol
CNC#CN=O → C/N=C\C#[N+][O-]: 45.1 ± 0.4, -30.8 ± 0.4
C/C(Br)=C/NC(C)Cl → C[C@@H](Br)[C]N[C@H](C)Cl: 60.0 ± 0.6, 29.4 ± 0.6
C[BH-](Br)/C=[N+](/C)CCN → CB(Br)CN(C)CCN: 10.8 ± 0.6, -6.0 ± 0.6
C1=NO[C@H]2CCO[C@@H]12 → [C]1NO[C@H]2CCO[C@@H]12: 76.0 ± 0.6, 36.6 ± 0.6
CC1=CCBO1 → CC1=[O+][BH2-]C=C1: 29.1 ± 0.5, 22.5 ± 0.4
C/N=C1/CC(SCCCl)=NS1 → C[N-]C1=CC(SCCCl)N=[S+]1: 65.6 ± 0.8, 58.7 ± 2.1
CC1(C)C=NCC1 → CC1(C)C=[NH+][CH-]C1: 74.9 ± 0.5, 36.9 ± 0.5
CCC#CC(C#N)N(C)N → CCC#C[C-](C#N)[NH+](C)N: 65.3 ± 0.7, 28.7 ± 0.7
CC1=CSC(C)CC1 → C[C@H]1CC[C@H](C)[C]S1: 66.7 ± 0.6, 46.3 ± 0.6
CN1CC=C1Cl → C[N+]1=CC[C-]1Cl: 55.2 ± 0.4, 26.8 ± 0.4
CC=C=CCN=O → CC=C=C/C=[NH+]\[O-]: 44.8 ± 0.5, -10.5 ± 0.5
CNCCN1NC=NC1F → CNCC[NH+]1N=C[N-]C1F: 50.6 ± 0.7, 11.7 ± 0.7